Calculated reactions, lowest barriers found (gas phase, no zero-point energy; products apart; closed-shell steps only; from a machine-learned potential)

reaction, barrier, reaction energy (kcal/mol)
Oc1cc[nH]c1>>OC1=CCN=C1,46 ± 1,10 ± 1
Oc1cc[nH]c1>>OC1=CC=NC1,47 ± 1,9 ± 1
Oc1cc[nH]c1>>O=C1C=CNC1,68 ± 1,0 ± 1
Oc1cc[nH]c1>>[O-]C1=C[NH+]=CC1,78 ± 1,25 ± 1
CCCO/N=C(\C)CC>>C=C(CC)N=O.CCC,81 ± 1,31 ± 2